Calculated barriers (gas phase, electronic energies; machine-learned potential, ±0.5 kcal/mol)

Reactant: CC1NC=C1F
Product: C/C=C(\F)C=N
Barrier: 28.8 kcal/mol

Reactant: CC1NC=C1F
Product: CC1=[NH+][CH-]C1F
Barrier: 58.9 kcal/mol

Reactant: CC1NC=C1F
Product: CC1=NC=C1F.[H][H]
Barrier: 83.4 kcal/mol